[1,3] hydrogen shift, calculated (gas phase, no zero-point energy; closed-shell steps only)

barrier, reaction energy in kJ/mol
C=C(O)C(S)ON → CC(=O)C(S)ON: 255 ± 2, -43 ± 2
C[C@H]1CC=NN[C@@H]1N → C[C@H]1CC=N[N-][C@@H]1[NH3+]: 229 ± 2, 219 ± 2
O=C(S)Cl → OC(=S)Cl: 156 ± 1, 34 ± 1
CC(=O)C#CC(=O)/C=C/O → CC(=O)C#CC(=O)CC=O: 251 ± 2, -1 ± 2
C=C(CC)CN → CC/C(C)=C\N: 313 ± 2, -22 ± 2
C=CC(=C)[O-] → [CH-]=C(O)C=C: 264 ± 1, 157 ± 1
CC=C=C(C)O[SiH3] → C=C/C=C(\C)O[SiH3]: 290 ± 2, -64 ± 2
CC(=O)[C@H]1C=C[C@H]1F → C/C(O)=C1/C=CC1F: 281 ± 2, 36 ± 2
C/N=N/C(=C=O)CN → C=NNC(=C=O)CN: 288 ± 2, 37 ± 2
ClC1=C=NCC=N1 → Clc1cnccn1: 198 ± 2, -320 ± 2